Lowest calculated barriers found (gas phase, no zero-point energy; reactants and products apart)

CS(=O)(=O)C#N.Cl
- CS(=O)(=O)C(=N)Cl: barrier 41.5 ± 0.5 kcal/mol   ΔE = -12.1 ± 0.5 kcal/mol
Cl.N#Cc1ccc(C#N)cc1
- N#Cc1ccc(C(=N)Cl)cc1: barrier 37.4 ± 0.8 kcal/mol   ΔE = -5.7 ± 0.8 kcal/mol
- N#CC1=CC=C(C#N)C(Cl)C1: barrier 56.7 ± 0.8 kcal/mol   ΔE = 14.5 ± 0.8 kcal/mol
- N#CC1=CCC(Cl)(C#N)C=C1: barrier 59.3 ± 0.8 kcal/mol   ΔE = 22.0 ± 0.8 kcal/mol
- N#CC1=C[C@@H](Cl)[C@H](C#N)C=C1: barrier 60.5 ± 0.8 kcal/mol   ΔE = 20.5 ± 0.8 kcal/mol
C#N.Cl
- N=CCl: barrier 44.5 ± 0.2 kcal/mol   ΔE = -5.0 ± 0.2 kcal/mol
- C=NCl: barrier 74.8 ± 2.0 kcal/mol   ΔE = 21.4 ± 0.2 kcal/mol
- N#CCl.[H][H]: barrier 106.3 ± 0.4 kcal/mol   ΔE = 25.9 ± 0.2 kcal/mol
C#N.N#CCCl
- N=CN=C=CCl: barrier 44.9 ± 0.4 kcal/mol   ΔE = 20.0 ± 0.4 kcal/mol
- [C-]#[N+]C(=N)CCl: barrier 61.7 ± 0.5 kcal/mol   ΔE = 6.9 ± 0.4 kcal/mol
- ClC1=NC=NC1: barrier 63.2 ± 0.4 kcal/mol   ΔE = -14.7 ± 0.4 kcal/mol
- C=NN=C=CCl: barrier 63.3 ± 0.4 kcal/mol   ΔE = 42.4 ± 0.4 kcal/mol
- N=CC1=NC1Cl: barrier 68.4 ± 0.5 kcal/mol   ΔE = 26.3 ± 0.4 kcal/mol
C#N.COC#N
- [C-]#[N+]C(=N)OC: barrier 47.0 ± 0.5 kcal/mol   ΔE = -7.2 ± 0.4 kcal/mol
- C/N=C\N=C=O: barrier 59.8 ± 0.4 kcal/mol   ΔE = -35.1 ± 0.4 kcal/mol
- CO/C=N\C#N: barrier 67.3 ± 0.4 kcal/mol   ΔE = -19.2 ± 0.4 kcal/mol
- N#COCC=N: barrier 97.5 ± 0.4 kcal/mol   ΔE = -7.2 ± 0.4 kcal/mol
C#N.CC(=O)NC#N
- CC(=O)N=C=NC=N: barrier 34.3 ± 0.6 kcal/mol   ΔE = 2.1 ± 0.6 kcal/mol
- C/C(=N/C#N)OC=N: barrier 42.4 ± 0.6 kcal/mol   ΔE = 5.5 ± 0.6 kcal/mol
- C=C(NC#N)OC=N: barrier 45.1 ± 0.6 kcal/mol   ΔE = 14.2 ± 0.6 kcal/mol
- CC(=O)/N=C\N=C=N: barrier 53.3 ± 0.6 kcal/mol   ΔE = 1.1 ± 0.6 kcal/mol
- CC(=O)/N=C\NC#N: barrier 59.3 ± 0.6 kcal/mol   ΔE = -1.8 ± 0.6 kcal/mol
- CC(=O)N(C#N)C=N: barrier 64.7 ± 0.6 kcal/mol   ΔE = -7.9 ± 0.6 kcal/mol